Isomers, calculated energies in kcal/mol (gas phase, electronic energies; best shapes found; machine-learned potential, ±0.6 kcal/mol)

C=CC1=CC(F)P1C=O  0.0
O=CP=C=CC/C=C/F  12.8
O=CP1C2=CC[C@@H]2[C@H]1F  28.9

C=C(C)[C@@H]1CC[Si@@H](O)C1=C  0.0
CC1=C[C@@]2(C)[C@@H](CC1)[Si@@H]2O  10.1
C=C[SiH](O)C/C=C\C(=C)C  12.6
C=C[SiH](O)/C(C)=C/C(=C)C  13.6

BN/C(=N/C=O)C(C)S  0.0
BNC1=NCOC1(C)S  0.7
B/N=C(\NCO)C(C)=S  14.1
BN/C(=N/CO)C(C)=S  17.3
B/N=C(/NCO)C(C)=S  19.6
BN/C(N=C)=C(\C)SO  28.2

C/C(F)=[N+](/O)[S-]  0.0
CC1(F)ON1S  1.3
C/C(F)=[N+](\[O-])S  7.7
C=C(F)N(O)S  8.4
C=C(S)N(O)F  34.6